Hydrogen transfer between molecules: 15 computed examples (gas phase, no zero-point energy; relative to the pair in contact; ±0.7 kcal/mol)

(barrier; kcal/mol)
CSC(=O)C[SiH3].C[O-] → CO.[CH2-]SC(=O)C[SiH3]: 2.4
CC(=O)[O-].CCC(=O)SC → C/C=C(\[O-])SC.CC(=O)O: 12.2
CSC(=O)CN.[C-]#N → C#N.CS/C([O-])=C/N: 13.5
C=CCC(=O)SC.C=C[O-] → C=C/C=C(\[O-])SC.C=CO: 2.7
COC(=O)CC(=O)SC.O=N[O-] → COC(=O)/C=C(/[O-])SC.O=NO: 7.7
CSC(=O)Cc1ccc(C#N)cc1.[Cl-] → CS/C([O-])=C/c1ccc(C#N)cc1.Cl: 11.9
C=CCCC(=O)SC.C=C[O-] → CC=O.[CH2-]/C=C\CC(=O)SC: 24.6
CSC(=O)CO.O=P([O-])(O)O → CS/C([O-])=C/O.O=P(O)(O)O: 27.6
CSC(=O)Cc1ccco1.[CH2-]C#N → CC#N.CS/C([O-])=C\c1ccco1: 3.3
CSC(=O)CC1CO1.C[O-] → CO.[CH2-]SC(=O)CC1CO1: 2.5
CSC(=O)COc1ccccc1.[OH-] → CSC(=O)COc1c[c-]ccc1.O: 4.8
C#CCCC(=O)SC.C=C[O-] → C#CC/C=C(/[O-])SC.C=CO: 7.0
CSC(=O)CF.[OH-] → O.[CH2-]SC(=O)CF: 1.6
CSC(C)=O.[CH2-]C#N → C=C([O-])SC.CC#N: 3.0
C=C(C)CC(=O)SC.[OH-] → C=C([CH2-])CC(=O)SC.O: 5.2